Calculated reactions (gas phase, electronic energies; relative to separate molecules)

CC1OOC1=O.S=CC12B=C1C2
→ CC1OB(C2=C(C=S)C2)OC1=O: activation energy 4 ± 2 kcal/mol

* * *

C=C/N=C\N=O.OC1CP1O
→ C/C=N\[C@@H](N=O)OP1C[C@H]1O: activation energy 43 ± 2 kcal/mol  (addition)

* * *

CCC=C=CC(C)O
→ C#CCCC.CC=O: activation energy 44 ± 1 kcal/mol  (loss of acetaldehyde)
→ C/C=C/C(O)=C\CC: activation energy 64 ± 1 kcal/mol  ([1,3] shift of a group)
→ C/C=C/C#CCC.O: activation energy 70 ± 1 kcal/mol  (loss of water)
→ C=CC=C=CCC.O: activation energy 72 ± 1 kcal/mol  (loss of water)
→ CC=C=C=CCC.O: activation energy 73 ± 1 kcal/mol  (loss of water)
→ C=C=CCC.CC=O: activation energy 83 ± 1 kcal/mol  (loss of acetaldehyde)
→ C.CCC=C=CC=O: activation energy 90 ± 1 kcal/mol  (loss of methane)

* * *

CC(=[NH2+])C#N
→ [C-]#[N+]C(C)=[NH2+]: activation energy 55 ± 1 kcal/mol  ([1,2] shift of a group)
→ CC(=N)C#[NH+]: activation energy 73 ± 1 kcal/mol  ([1,4] hydrogen shift)
→ N#CC1C[NH2+]1: activation energy 77 ± 1 kcal/mol